Computed reactions, easiest found (gas phase, electronic energies; reactants and products apart; ±3 kJ/mol)

C=C(C)C(N)N.NOC#CO

| product | barrier (kJ/mol) | reaction energy (kJ/mol) | kind |
|---|---|---|---|
| CC(C)(C(=C=O)ON)C(N)N | 56 | -260 | addition |
| C=C(C/C(=C/O)ON)C(N)N | 131 | -267 | addition |

CN1OC(Cl)=C=C(Br)S1

| product | barrier (kJ/mol) | reaction energy (kJ/mol) | kind |
|---|---|---|---|
| CN=S1=C(Br)C=1C(=O)Cl | 25 | -114 | [2,3] sigmatropic shift |
| CN=O.S=C(Br)C#CCl | 79 | +43 | retro-[4+2] cycloaddition |